Loss of formaldehyde: 4 computed examples (gas phase, no zero-point energy; products apart; closed-shell steps only; from a machine-learned potential, ±3 kJ/mol)

(barrier, reaction energy; kJ/mol)
CC(N)(CO)C(=N)C1CC1 → C/C(N)=C(\N)C1CC1.C=O: 176, 112
COC(C#N)CO → C=O.COC=C=N: 238, 211
COC(=O)/C(C)=N\O → C=O.CC(=C=O)NO: 332, 222
CC(=O)C/C(CO)=N/O → C=O.CC(=O)C/C=N/O: 372, 103